Easiest reactions found, calculated (gas phase, electronic energies; relative to separate molecules; from a machine-learned potential, ±4 kJ/mol)

From C1=CCC=C1.CS(=O)CC(=O)F
1. CS(=O)CC1(F)OC2C=CC1C2; barrier 108 kJ/mol; energy change -14 kJ/mol  ([4+2] cycloaddition)
2. C[S+](/C=C(\[O-])F)OC1C=CCC1; barrier 174 kJ/mol; energy change +1 kJ/mol  (addition)
3. [CH2-][S+](CC(=O)F)OC1C=CCC1; barrier 241 kJ/mol; energy change +65 kJ/mol  (addition)